Easiest reactions found, calculated (electronic energies, gas phase; relative to separate molecules; ±0.7 kcal/mol)

reactant: C#CC/C=C\C(=O)OC.P
product: C#CCC(P)CC(=O)OC
reaction energy: -25.1 kcal/mol
barrier: 43.1 kcal/mol

reactant: C#CC/C=C\C(=O)OC.P
product: C#CCC(P)/C=C(\O)OC
reaction energy: +0.1 kcal/mol
barrier: 44.4 kcal/mol

reactant: C#CC/C=C\C(=O)OC.P
product: C=C(P)C/C=C\C(=O)OC
reaction energy: -38.3 kcal/mol
barrier: 48.8 kcal/mol

reactant: C#CC/C=C\C(=O)OC.P
product: C#CC/C=C\C(O)(P)OC
reaction energy: +9.7 kcal/mol
barrier: 53.1 kcal/mol